Easiest reactions found, calculated (electronic energies, gas phase; reactants and products apart; closed-shell steps only)

reactant: C=C[C@](O)(OC=O)[C@H](C)CC
product: C=CC(=O)C(C)CC.O=CO
barrier: 0.74 ± 0.02 eV
reaction energy: 0.28 ± 0.02 eV

reactant: C=C[C@](O)(OC=O)[C@H](C)CC
product: CCC(C)/C(O)=C/COC=O
barrier: 1.70 ± 0.02 eV
reaction energy: -0.12 ± 0.02 eV

reactant: C=C[C@](O)(OC=O)[C@H](C)CC
product: C=C/C(O)=C(\C)CC.O=CO
barrier: 1.82 ± 0.02 eV
reaction energy: 0.66 ± 0.02 eV

reactant: C=C[C@](O)(OC=O)[C@H](C)CC
product: C/C=C(/O)C(C)CC.O=C=O
barrier: 2.17 ± 0.02 eV
reaction energy: -0.73 ± 0.02 eV

reactant: C=C[C@](O)(OC=O)[C@H](C)CC
product: C/C=C(/O)OC=O.C/C=C/C
barrier: 2.91 ± 0.02 eV
reaction energy: 1.14 ± 0.02 eV

reactant: C=C[C@](O)(OC=O)[C@H](C)CC
product: C=C/C(OC=O)=C(/C)CC.O
barrier: 3.62 ± 0.02 eV
reaction energy: 0.71 ± 0.02 eV

reactant: C=C[C@](O)(OC=O)[C@H](C)CC
product: C[C@H]1CC[C@](O)(OC=O)[C@@H]1C
barrier: 4.58 ± 0.02 eV
reaction energy: -0.67 ± 0.02 eV

reactant: NC(=O)C1=C(F)C1
product: N=C(O)C1=C(F)C1
barrier: 2.02 ± 0.02 eV
reaction energy: 0.46 ± 0.02 eV

reactant: NC(=O)C1=C(F)C1
product: NCC(F)=C=C=O
barrier: 2.19 ± 0.02 eV
reaction energy: -0.41 ± 0.02 eV

reactant: NC(=O)C1=C(F)C1
product: N/C(O)=C1C=C/1F
barrier: 2.36 ± 0.02 eV
reaction energy: 1.51 ± 0.02 eV

reactant: NC(=O)C1=C(F)C1
product: C=C=C(F)C(N)=O
barrier: 2.50 ± 0.09 eV
reaction energy: -0.97 ± 0.02 eV

reactant: NC(=O)C1=C(F)C1
product: NC(=O)C#CCF
barrier: 2.69 ± 0.09 eV
reaction energy: -0.87 ± 0.02 eV

reactant: NC(=O)C1=C(F)C1
product: C/C(F)=C1/OC1=N
barrier: 2.95 ± 0.02 eV
reaction energy: 0.44 ± 0.02 eV

reactant: NC(=O)C1=C(F)C1
product: FC1=CC1.N=C=O
barrier: 3.09 ± 0.02 eV
reaction energy: 0.75 ± 0.02 eV

reactant: CN1C[C@]1(O)C(=O)[C@H](O)S
product: CN1CC1(O)C(=O)C=S.O
barrier: 1.59 ± 0.03 eV
reaction energy: 0.79 ± 0.03 eV

reactant: CN1C[C@]1(O)C(=O)[C@H](O)S
product: CNCC(=O)C(=O)C(O)S
barrier: 1.64 ± 0.03 eV
reaction energy: -0.58 ± 0.03 eV

reactant: CN1C[C@]1(O)C(=O)[C@H](O)S
product: CN1C[C@]1(O)[C@]1(O)S[C@H]1O
barrier: 1.72 ± 0.03 eV
reaction energy: 0.43 ± 0.03 eV

reactant: CN1C[C@]1(O)C(=O)[C@H](O)S
product: C=NC/C(O)=C(\O)C(O)S
barrier: 1.84 ± 0.03 eV
reaction energy: -0.02 ± 0.03 eV

reactant: CN1C[C@]1(O)C(=O)[C@H](O)S
product: C=[N+](C)/C(O)=C(\[O-])C(O)S
barrier: 1.87 ± 0.09 eV
reaction energy: 0.28 ± 0.03 eV

reactant: CN1C[C@]1(O)C(=O)[C@H](O)S
product: C=NC/C(O)=C(/O)C(O)S
barrier: 2.39 ± 0.03 eV
reaction energy: -0.10 ± 0.03 eV

reactant: CN1C[C@]1(O)C(=O)[C@H](O)S
product: CN1CC1(O)C(=O)C=O.S
barrier: 2.45 ± 0.03 eV
reaction energy: 0.82 ± 0.03 eV

reactant: CN1C[C@]1(O)C(=O)[C@H](O)S
product: CN1CC1(O)C=O.OC=S
barrier: 3.28 ± 0.03 eV
reaction energy: 0.68 ± 0.03 eV

reactant: CC1=NOCC(C)(F)C1
product: CC1=CON=C(C)C1.F
barrier: 2.70 ± 0.03 eV
reaction energy: 0.51 ± 0.03 eV

reactant: CC1=NOCC(C)(F)C1
product: C=C1CON=C(C)C1.F
barrier: 2.73 ± 0.03 eV
reaction energy: 0.88 ± 0.03 eV

reactant: CC1=NOCC(C)(F)C1
product: C=C(C)F.C=C(C)N=O
barrier: 3.04 ± 0.03 eV
reaction energy: 2.07 ± 0.03 eV

reactant: CC1=NOCC(C)(F)C1
product: CC(=N)CC(C)(F)C=O
barrier: 3.62 ± 0.03 eV
reaction energy: -0.97 ± 0.03 eV

reactant: CC1=NOCC(C)(F)C1
product: C/C(=C/C(C)(C)F)N=O
barrier: 4.32 ± 0.03 eV
reaction energy: 0.99 ± 0.03 eV

reactant: CC1C=C(CCl)CN1
product: C=C1CN=C(C)C1.Cl
barrier: 2.78 ± 0.02 eV
reaction energy: 0.24 ± 0.02 eV

reactant: CC1C=C(CCl)CN1
product: C=C(CCl)C/N=C/C
barrier: 3.62 ± 0.03 eV
reaction energy: 0.43 ± 0.02 eV

reactant: CC1C=C(CCl)CN1
product: C=NC(C)/C=C/CCl
barrier: 3.65 ± 0.02 eV
reaction energy: 0.62 ± 0.02 eV

reactant: CC1C=C(CCl)CN1
product: C=C(CCl)C/N=C\C
barrier: 3.67 ± 0.02 eV
reaction energy: 0.57 ± 0.02 eV

reactant: CC1C=C(CCl)CN1
product: ClC[C@H]1CN[C@@H]2C[C@H]12
barrier: 3.74 ± 0.02 eV
reaction energy: 0.49 ± 0.02 eV

reactant: C=C=C=C(CCC)C(C)=O
product: CC#C/C(=C\CC)C(C)=O
barrier: 2.75 ± 0.02 eV
reaction energy: -0.49 ± 0.02 eV

reactant: C=C=C=C(CCC)C(C)=O
product: C=C=C=C(CCC)C(=C)O
barrier: 3.02 ± 0.02 eV
reaction energy: 0.46 ± 0.02 eV

reactant: C=C=C=C(CCC)C(C)=O
product: C=CC1=C(C(C)=O)C1CC
barrier: 3.34 ± 0.09 eV
reaction energy: 0.44 ± 0.02 eV

reactant: C=C=C=C(CCC)C(C)=O
product: C=C=C1CC(=O)C1CCC
barrier: 3.39 ± 0.02 eV
reaction energy: 0.09 ± 0.02 eV

reactant: C=C1CC(O)C(N)=NC1=O
product: C=C1CC(O)C(=N)NC1=O
barrier: 1.89 ± 0.03 eV
reaction energy: -0.19 ± 0.03 eV

reactant: C=C1CC(O)C(N)=NC1=O
product: C=C(C)C(=O)/N=C(/N)C=O
barrier: 2.10 ± 0.03 eV
reaction energy: 0.45 ± 0.03 eV

reactant: C=C1CC(O)C(N)=NC1=O
product: C=C1CC(O)C(=N)N=C1O
barrier: 3.85 ± 0.03 eV
reaction energy: 0.15 ± 0.03 eV

reactant: C=C1CC(O)C(N)=NC1=O
product: C=C1CC(=O)C(N)=NC1=O.[H][H]
barrier: 3.91 ± 0.03 eV
reaction energy: 1.06 ± 0.03 eV

reactant: C=CN1SNC(=S)OC1O
product: C=CN(C=O)SNC(O)=S
barrier: 0.71 ± 0.03 eV
reaction energy: -0.86 ± 0.03 eV

reactant: C=CN1SNC(=S)OC1O
product: C=CN1SN=C(S)OC1O
barrier: 1.32 ± 0.03 eV
reaction energy: -0.01 ± 0.03 eV

reactant: C=CN1SNC(=S)OC1O
product: C/C=N/SNC(=S)OC=O
barrier: 1.71 ± 0.03 eV
reaction energy: -0.51 ± 0.03 eV

reactant: C=CN1SNC(=S)OC1O
product: C/C=N\SNC(=S)OC=O
barrier: 1.84 ± 0.03 eV
reaction energy: -0.47 ± 0.03 eV

reactant: C=CN1SNC(=S)OC1O
product: C/C=[N+]1\SN=C([S-])OC1O
barrier: 1.88 ± 0.03 eV
reaction energy: 0.83 ± 0.03 eV

reactant: C=CN1SNC(=S)OC1O
product: C=CNSNC(=S)OC=O
barrier: 2.05 ± 0.03 eV
reaction energy: -0.37 ± 0.03 eV

reactant: C=C(N)/C(Br)=C(/N)SC
product: CSC1(N)CC(N)=C1Br
barrier: 1.39 ± 0.03 eV
reaction energy: 0.26 ± 0.03 eV

reactant: C=C(N)/C(Br)=C(/N)SC
product: C=[S+][C-](N)/C(Br)=C(\C)N
barrier: 1.65 ± 0.03 eV
reaction energy: 1.19 ± 0.03 eV

reactant: C=C(N)/C(Br)=C(/N)SC
product: CC/C(N)=C(/Br)C(N)=S
barrier: 2.36 ± 0.03 eV
reaction energy: -0.90 ± 0.03 eV

reactant: C=C(N)/C(Br)=C(/N)SC
product: C=C(N)/C(Br)=C(/[NH-])[SH+]C
barrier: 2.50 ± 0.03 eV
reaction energy: 2.16 ± 0.03 eV

reactant: C=C(N)/C(Br)=C(/N)SC
product: CS/C(N)=C(/Br)C(C)=N
barrier: 2.67 ± 0.03 eV
reaction energy: -0.10 ± 0.03 eV

reactant: CC(O)C(C)(C)ON
product: CC(O)C(C)(C)[NH2+][O-]
barrier: 2.87 ± 0.09 eV
reaction energy: 0.68 ± 0.02 eV

reactant: CC(O)C(C)(C)ON
product: CC(=O)CC(C)O.N
barrier: 3.12 ± 0.09 eV
reaction energy: -1.54 ± 0.02 eV

reactant: CC(O)C(C)(C)ON
product: C=CC(C)(C)ON.O
barrier: 3.15 ± 0.02 eV
reaction energy: 0.76 ± 0.02 eV

reactant: CC(O)C(C)(C)ON
product: C.CC(C)(C=O)ON
barrier: 4.04 ± 0.03 eV
reaction energy: 0.57 ± 0.02 eV

reactant: CC(O)C(C)(C)ON
product: CC(C)ON.CC=O
barrier: 4.11 ± 0.02 eV
reaction energy: 0.74 ± 0.02 eV

reactant: CC1=C(S)C1F
product: C/C([C]S)=C\F
barrier: 1.61 ± 0.02 eV
reaction energy: 0.78 ± 0.02 eV

reactant: CC1=C(S)C1F
product: CC1=CC1=S.F
barrier: 1.64 ± 0.02 eV
reaction energy: 0.26 ± 0.02 eV

reactant: CC1=C(S)C1F
product: CC1(F)C=C1S
barrier: 1.90 ± 0.05 eV
reaction energy: 0.05 ± 0.02 eV

reactant: CC1=C(S)C1F
product: CC1=CC1(F)S
barrier: 1.94 ± 0.02 eV
reaction energy: 0.16 ± 0.02 eV

reactant: CC1=C(S)C1F
product: C=C1C=C1S.F
barrier: 2.14 ± 0.02 eV
reaction energy: 1.06 ± 0.02 eV

reactant: CC1=C(S)C1F
product: CC(=C=S)CF
barrier: 2.38 ± 0.02 eV
reaction energy: -0.84 ± 0.02 eV

reactant: CC1=C(S)C1F
product: C=C1C(=S)C1F.[H][H]
barrier: 2.82 ± 0.02 eV
reaction energy: 1.94 ± 0.02 eV

reactant: CC1=C(S)C1F
product: CC#CC(F)S
barrier: 3.03 ± 0.09 eV
reaction energy: -0.25 ± 0.02 eV

reactant: C=NF.C[C@H]1C(=S)[C@H]1F
product: CC1=C(SCNF)C1F
barrier: 1.17 ± 0.03 eV
reaction energy: -0.66 ± 0.03 eV